Calculated reactions (electronic energies, gas phase; products apart; closed-shell steps only; ±0.6 kcal/mol)

C#CCC(=C)[CH2:1][CH:2](F)[Cl:3]>>C#CCC(=C)/[CH:1]=[CH:2]\F.[ClH:3]
broken C1–H4, C2–Cl3; formed Cl3–H4
activation energy 58.6 kcal/mol, ΔE +17.5 kcal/mol

C=[C:3]([CH2:2]C#[CH:1])[CH2:4]C(F)Cl>>C(=[CH2:1])=[CH2:2].C=[C:3]=[CH:4]C(F)Cl
broken C2–C3, C4–H5; formed C1–H5
activation energy 69.7 kcal/mol, ΔE +37.4 kcal/mol

FC(Cl)C[C:3]([CH2:2]C#[CH:1])=[CH2:4]>>C(=[CH2:1])=[CH2:2].FC(Cl)C[C:3]#[CH:4]
broken C2–C3, C4–H5; formed C1–H5
activation energy 72.4 kcal/mol, ΔE +37.6 kcal/mol

C=C(CC(F)Cl)[CH2:3][C:2]#[CH:1]>>C=C(CC(F)Cl)[CH:3]1[CH:1]=[CH:2]1
broken C3–H4; formed C1–C3, C2–H4
activation energy 76.2 kcal/mol, ΔE +19.3 kcal/mol

CC[CH2:1][C:2](CC)(NNC)[NH:3][SiH3]>>CC/[CH:1]=[C:2](\CC)NNC.[SiH3][NH2:3]
broken C1–H4, C2–N3; formed N3–H4
activation energy 57.6 kcal/mol, ΔE +15.6 kcal/mol

CCC[C:1](CC)([NH:2][SiH3])[NH:3]NC>>CCC/[C:1](CC)=[N:2]\[SiH3].CN[NH2:3]
broken C1–N3, N2–H4; formed N3–H4
activation energy 77.8 kcal/mol, ΔE +18.0 kcal/mol

CC[CH2:1][C:2](CC)(NNC)[NH:3][SiH3]>>CC/[C:2](NNC)=[N:3]\[SiH3].CC[CH3:1]
broken C1–C2, N3–H4; formed C1–H4
activation energy 87.5 kcal/mol, ΔE +5.2 kcal/mol